Lowest calculated barriers found (gas phase, no zero-point energy; reactants and products apart; closed-shell steps only)

Reactions of FCC(Cl)Br.S=C(Cl)C1CC1
- FC[C@@](Cl)(Br)[C@@](S)(Cl)C1CC1: barrier 71.5 ± 0.8 kcal/mol; ΔE = -10.7 ± 0.8 kcal/mol  (addition)

Reactions of ClCC1=NC[SiH2]C1
- Cl/C=C1\C[SiH2]CN1: barrier 62.6 ± 0.5 kcal/mol; ΔE = 6.8 ± 0.5 kcal/mol  ([1,3] hydrogen shift)
- C=C1C[SiH2]C=N1.Cl: barrier 63.4 ± 0.5 kcal/mol; ΔE = 18.3 ± 0.5 kcal/mol  (loss of hydrogen chloride)
- C=NC(=C)C[SiH2]Cl: barrier 64.3 ± 0.6 kcal/mol; ΔE = -13.4 ± 0.5 kcal/mol
- C=C(CCl)/N=C\[SiH3]: barrier 74.1 ± 0.5 kcal/mol; ΔE = 29.0 ± 0.5 kcal/mol
- ClCC1=[NH+]C[SiH-]C1: barrier 75.0 ± 0.6 kcal/mol; ΔE = 37.1 ± 0.5 kcal/mol  (hydrogen shift)
- ClC[C@@H]1[C@H]2[SiH2]CN12: barrier 76.6 ± 2.1 kcal/mol; ΔE = 37.5 ± 0.5 kcal/mol
- C=N/C(=C\[SiH3])CCl: barrier 87.3 ± 0.5 kcal/mol; ΔE = 25.3 ± 0.5 kcal/mol
- C[SiH2]CN=C=CCl: barrier 95.9 ± 0.5 kcal/mol; ΔE = 28.4 ± 0.5 kcal/mol

Reactions of C=c1ccc(=C=C=C(F)S)o1
- C=C1C=CC(C=C=C(F)[S-])=[O+]1: barrier 48.3 ± 2.2 kcal/mol; ΔE = 5.4 ± 2.1 kcal/mol  ([1,4] hydrogen shift)
- FC(S)=C=C1C[C@@]23C=C[C@@]12O3: barrier 101.5 ± 2.1 kcal/mol; ΔE = 78.2 ± 0.8 kcal/mol